Computed activation energies (electronic energies, gas phase; ±0.7 kcal/mol)

Reactant: CN(C)CC(=O)CC(O)S
Product: C=C(O)CN(C)C.O=CS
Barrier: 38.2 kcal/mol

Reactant: CN(C)CC(=O)CC(O)S
Product: CN(C)CC(=O)CC=S.O
Barrier: 39.9 kcal/mol

Reactant: CN(C)CC(=O)CC(O)S
Product: C=C(O)CN(C)C.OC=S
Barrier: 40.1 kcal/mol

Reactant: CN(C)CC(=O)CC(O)S
Product: CN(C)CC(=O)CC=O.S
Barrier: 51.5 kcal/mol

Reactant: CN(C)CC(=O)CC(O)S
Product: CN(C)C/C(O)=C\C(O)S
Barrier: 70.0 kcal/mol